Easiest reactions found, calculated (gas phase, no zero-point energy; products apart; machine-learned potential)

C=CCCC(=O)C(=O)CCN
1. C=CCCC1(O)NCCC1=O; Ea = 33.4 ± 0.8 kcal/mol, ΔE -5.4 ± 0.8 kcal/mol
2. NC/C=C1/OCCCCC1=O; Ea = 54.2 ± 0.8 kcal/mol, ΔE 0.1 ± 0.8 kcal/mol
3. C=CCCC(=O)C=O.C=CN; Ea = 55.8 ± 0.8 kcal/mol, ΔE 26.8 ± 0.8 kcal/mol
4. NCCC1OCC=CCC1=O; Ea = 58.7 ± 0.8 kcal/mol, ΔE 4.1 ± 0.8 kcal/mol
5. C=CCC/C(O)=C(\[O-])CC=[NH2+]; Ea = 59.8 ± 2.1 kcal/mol, ΔE 53.4 ± 2.2 kcal/mol  ([1,5] hydrogen shift)